Retro-[4+2] cycloaddition: 6 computed examples (gas phase, no zero-point energy; products apart; closed-shell steps only; from a machine-learned potential)

barrier, reaction energy in kcal/mol
- O=C1OC2=CC2S1 → O=C1C=C1.O=C=S: 12.6 ± 0.5, -22.7 ± 0.5
- PC1=C[C@]2(CBr)N=C[C@H]1C[SiH2]2 → C#N.PC1=CC[SiH2]C(CBr)=C1: 46.0 ± 0.8, 22.2 ± 0.8
- N[C@H]1C=NSC[C@H]1N → C=CN.N/C=C/N=S: 48.3 ± 0.6, 44.8 ± 2.1
- C=C1CC(O)=NC(=O)O1 → C=C(O)N=C=O.C=C=O: 48.3 ± 0.6, 35.3 ± 0.6
- C=C(NC)C1(O)N=NCCN1 → C=N.C=N/N=C(\O)C(=C)NC: 54.8 ± 0.8, 11.7 ± 0.8
- C=C1CNC=C(C)N1CF → C/C(C=N)=N\CF.C=C=C: 80.8 ± 0.7, 45.5 ± 0.7